Computed activation energies (gas phase, electronic energies; machine-learned potential, ±0.03 eV)

C/N=C/NCN
1. C=N.CNC=N; barrier 1.60 eV
2. C/N=C/N.C=N; barrier 3.09 eV

CCC(=N)C(Cl)=C=CO
1. CCC(=N)C#CC=O.Cl; barrier 1.48 eV
2. CCC(=[NH2+])C(Cl)=C=C[O-]; barrier 1.89 eV
3. CCC(=N)/C(Cl)=C\C=O; barrier 2.07 eV
4. C/C=C(/N)C(Cl)=C=CO; barrier 3.13 eV
5. CC=C=N.OCC#CCl; barrier 3.44 eV

C#CC(=N\C)/C(C)=C(/C)CC
1. C=C=C(N=C)/C(C)=C(/C)CC; barrier 1.85 eV